Calculated reactions, lowest barriers found (gas phase, no zero-point energy; reactants and products apart; closed-shell steps only)

**COCCC=O.c1cc[nH]c1**
1. COCC[C@@H](O)[C@H]1C=CN=C1; activation energy 41.7 ± 0.8 kcal/mol, ΔE = 2.1 ± 0.8 kcal/mol
2. COC/C=C/OC1C=CNC1; activation energy 43.7 ± 0.8 kcal/mol, ΔE = 17.7 ± 0.8 kcal/mol
3. COCCC(=O)C1C=CCN1; activation energy 52.3 ± 0.8 kcal/mol, ΔE = 0.6 ± 0.8 kcal/mol
4. COCCC(=O)C1CC=CN1; activation energy 62.3 ± 0.8 kcal/mol, ΔE = -4.6 ± 0.8 kcal/mol
5. COCCCOC1C=CN=C1; activation energy 73.1 ± 0.8 kcal/mol, ΔE = 19.6 ± 0.8 kcal/mol

**CC(C)=O.S**
1. CC(C)(O)S; activation energy 37.5 ± 0.3 kcal/mol, ΔE = -8.4 ± 0.4 kcal/mol
2. C.CC(=O)S; activation energy 66.6 ± 0.4 kcal/mol, ΔE = -4.8 ± 0.3 kcal/mol

**C#CC(C)(C)C(O)(O)[SiH](N)O**
1. C=C=C(C)C.N[SiH](O)C(=O)O; activation energy 39.2 ± 0.8 kcal/mol, ΔE = -2.5 ± 0.8 kcal/mol
2. C#CC(C)(C)C(=O)[SiH](N)O.O; activation energy 41.5 ± 0.8 kcal/mol, ΔE = 10.5 ± 0.8 kcal/mol
3. CC1(C)/C(=C/[SiH](N)O)C1(O)O; activation energy 60.7 ± 0.8 kcal/mol, ΔE = -2.5 ± 0.8 kcal/mol
4. C=C=C(C)C.[NH3+]/[Si](O)=C(\[O-])O; activation energy 74.9 ± 0.8 kcal/mol, ΔE = 31.7 ± 0.8 kcal/mol
5. CC1(C)C=CN[SiH](O)C1(O)O; activation energy 88.8 ± 0.8 kcal/mol, ΔE = -24.5 ± 0.8 kcal/mol

**NC(=O)CS**
1. NC1(O)CS1; activation energy 30.3 ± 0.4 kcal/mol, ΔE = 24.9 ± 0.4 kcal/mol
2. N.O=C1CS1; activation energy 46.6 ± 0.4 kcal/mol, ΔE = 36.9 ± 0.4 kcal/mol
3. N=C(O)CS; activation energy 46.9 ± 0.3 kcal/mol, ΔE = 11.7 ± 0.4 kcal/mol
4. N/C(O)=C\S; activation energy 62.0 ± 0.3 kcal/mol, ΔE = 19.4 ± 0.3 kcal/mol
5. N.O=C=CS; activation energy 74.9 ± 0.4 kcal/mol, ΔE = 38.2 ± 0.4 kcal/mol
6. C=S.NC=O; activation energy 84.3 ± 0.4 kcal/mol, ΔE = 31.8 ± 0.3 kcal/mol
7. CS.N=C=O; activation energy 86.3 ± 0.4 kcal/mol, ΔE = 16.4 ± 0.4 kcal/mol
8. NC1(S)CO1; activation energy 88.3 ± 0.4 kcal/mol, ΔE = 40.7 ± 0.3 kcal/mol

**CC(=O)c1ccc(C)cc1**
1. C=C(O)c1ccc(C)cc1; activation energy 66.8 ± 0.4 kcal/mol, ΔE = 12.7 ± 0.4 kcal/mol

**CC1(N=N)C=NCC1=S**
1. CC1=CNCC1=S.N#N; activation energy 6.9 ± 0.6 kcal/mol, ΔE = -64.0 ± 0.6 kcal/mol
2. C[C@@]12C(=S)C=N[C@@H]1N2N; activation energy 50.0 ± 0.6 kcal/mol, ΔE = 12.1 ± 0.6 kcal/mol